Lowest calculated barriers found (electronic energies, gas phase; products apart; closed-shell steps only; machine-learned potential)

reactant: C=NC(C)(C)C(Br)CC
product: C/C=C\Br.CN=C(C)C
reaction energy: 93 ± 3 kJ/mol
barrier: 249 ± 3 kJ/mol

reactant: C=NC(C)(C)C(Br)CC
product: C=N.CCC(Br)=C(C)C
reaction energy: 89 ± 3 kJ/mol
barrier: 265 ± 3 kJ/mol

reactant: C=NC(C)(C)C(Br)CC
product: C=NC(C)(C)CC(C)Br
reaction energy: 3 ± 3 kJ/mol
barrier: 275 ± 3 kJ/mol

reactant: C=NC(C)(C)C(Br)CC
product: C=C(C)C(Br)CC.C=N
reaction energy: 86 ± 3 kJ/mol
barrier: 299 ± 3 kJ/mol

reactant: C=NC(C)(C)C(Br)CC
product: C#N.CCC(Br)C(C)C
reaction energy: 8 ± 3 kJ/mol
barrier: 306 ± 9 kJ/mol

reactant: C=NC(C)(C)C(Br)CC
product: [CH]NC(C)(C)C(Br)CC
reaction energy: 143 ± 3 kJ/mol
barrier: 341 ± 3 kJ/mol

reactant: C=NC(C)(C)C(Br)CC
product: CC1(C)NCCCC1Br
reaction energy: -73 ± 3 kJ/mol
barrier: 399 ± 3 kJ/mol